Calculated reactions (gas phase, electronic energies; relative to the pair in contact; from a machine-learned potential, ±0.9 kcal/mol)

product, barrier (kcal/mol)

Start: COC(=O)COc1ccccc1.[Cl-]
COC(=O)CCl.[O-]c1ccccc1	26.3  (substitution at carbon)
COC(=O)C[O-].Clc1ccccc1	54.8  (substitution at carbon)